Calculated relative energies of isomers, kcal/mol (gas phase, electronic energies; best shapes found; ±0.7 kcal/mol)

isomer,energy
C=C(C)/C(=C/C=N\N)CC,0
C=C(C)/C(=C\C=N/N)CC,3
CCC(/C=C/N=N)=C(C)C,4
CCC1=C(C)CC1/C=N\N,9
C=C=C(CC)C(C)/C=N\N,18
CCC1=C(C)CC1[C]NN,50

isomer,energy
C=CCC(C)B(F)CC,0
CC[C@]1(F)CB[C@@H](C)C1,30
C[C@H]1B[C@H](C)CC(F)C1,32
C=C(F)CC(C)BCC,50